[3,3] sigmatropic shift, calculated barrier and reaction energy (electronic energies, gas phase)

(barrier, reaction energy; kJ/mol)
C#CCOC(O)=C=O → C=C=CC(=O)C(=O)O: 64 ± 1, -250 ± 1
C/C=C/C(CC)OC#N → CC/C=C\C(C)N=C=O: 75 ± 3, -88 ± 3
C=CON1[SiH2]OC(F)C1=S → O=CCSC1=N[SiH2]OC1F: 104 ± 3, -191 ± 3
C=CC(C)OC(=C)N → C/C=C\CCC(N)=O: 108 ± 2, -135 ± 2
O=C/C(=C/Cl)C1CC1=O → C=C1C=C(C=O)C(Cl)O1: 119 ± 9, -129 ± 3
C=CC(C)N(O)C=C → C/C=C/CC/C=N/O: 145 ± 2, -69 ± 2
C=CCS/C(=N\F)ON → C=CCN(F)C(=S)ON: 147 ± 3, 0 ± 3
C=C1OCOC(=C=S)O1 → O=C1CSC#COCO1: 159 ± 3, -27 ± 3
C=C1CC(=C)C(S)S1 → S=C1CC/C(=C\S)C1: 216 ± 9, -14 ± 2
C#CC(=C)C(C)(C=O)N=C=O → C=C=C=CO/C=C(\C)N=C=O: 227 ± 3, 96 ± 3